Calculated reaction path (electronic energies, gas phase; ±0.8 kcal/mol)

CC1=CCC(S)C(C#N)=C1Cl → CC1=C(Cl)[C@]2(C#N)S[C@@H]2CC1

Reactant (Å):
C 0.39 -2.50 -0.74
C -0.06 -1.11 -0.38
C -1.06 -0.88 0.49
C -1.53 0.51 0.79
C -0.39 1.52 0.73
S 0.68 1.51 2.21
C 0.43 1.30 -0.51
C 1.10 2.42 -1.09
N 1.60 3.37 -1.52
C 0.58 0.05 -1.00
Cl 1.58 -0.23 -2.38
H -0.14 -3.23 -0.14
H 0.20 -2.71 -1.79
H 1.46 -2.62 -0.58
H -1.56 -1.71 0.96
H -2.29 0.79 0.05
H -2.00 0.56 1.77
H -0.80 2.53 0.71
H 1.07 0.24 2.08

Transition state (Å), 37.0 kcal/mol above it:
C -0.04 -2.32 -1.10
C -0.15 -0.95 -0.51
C -0.87 -0.70 0.68
C -1.37 0.73 0.85
C -0.11 1.56 0.95
S 0.90 0.87 2.30
C 0.79 1.26 -0.21
C 1.79 2.22 -0.52
N 2.56 3.06 -0.74
C 0.68 0.10 -0.96
Cl 1.75 -0.16 -2.29
H -0.72 -3.00 -0.60
H -0.29 -2.29 -2.16
H 0.98 -2.70 -1.02
H -1.52 -1.50 1.02
H -1.99 1.03 0.00
H -1.95 0.83 1.77
H -0.28 2.63 1.07
H 0.07 -0.57 1.53

Product (Å), at 3.3 kcal/mol:
C -0.01 -2.29 -1.14
C 0.01 -0.97 -0.41
C -0.97 -0.77 0.71
C -1.33 0.70 0.94
C -0.13 1.60 0.99
S 1.37 1.12 1.89
C 1.02 1.25 0.09
C 1.68 2.36 -0.56
N 2.16 3.27 -1.08
C 0.92 -0.03 -0.67
Cl 2.14 -0.27 -1.88
H -0.71 -2.97 -0.67
H -0.31 -2.15 -2.18
H 0.98 -2.74 -1.15
H -1.88 -1.33 0.50
H -1.96 1.05 0.12
H -1.91 0.80 1.86
H -0.34 2.66 1.05
H -0.54 -1.19 1.62

Changing bonds at start, saddle and product (Å; atoms numbered as listed): S6–H19 1.34, 1.83, 3.00; C3–H19 2.88, 1.27, 1.09; S6–C7 2.74, 2.54, 1.84